Calculated reactions, lowest barriers found (gas phase, electronic energies; products apart; machine-learned potential, ±3 kJ/mol)

CC1=C(O)NCC(N)=N1
1. CC1=C([O-])[NH2+]CC(N)=N1; energy change 94 kJ/mol, activation energy 175 kJ/mol  ([1,3] hydrogen shift)
2. CC1=NC(N)CN=C1O; energy change -13 kJ/mol, activation energy 206 kJ/mol  ([1,5] hydrogen shift)
3. CC1=C(O)NCC(=N)N1; energy change 18 kJ/mol, activation energy 208 kJ/mol  ([1,3] hydrogen shift)
4. CC1N=C(N)CNC1=O; energy change -82 kJ/mol, activation energy 215 kJ/mol  ([1,3] hydrogen shift)
5. CC1=C([OH2+])[N-]CC(N)=N1; energy change 273 kJ/mol, activation energy 286 kJ/mol  ([1,3] hydrogen shift)
6. CC1=C=NCC(N)=N1.O; energy change 233 kJ/mol, activation energy 286 kJ/mol  (loss of water)
7. CC1=N[C@@]2(N)CN2[C@H]1O; energy change 94 kJ/mol, activation energy 296 kJ/mol
8. CC1=NC(=N)CNC1O; energy change 25 kJ/mol, activation energy 301 kJ/mol  ([1,5] hydrogen shift)
9. CC1=NC(C)(N)N=C1O; energy change -49 kJ/mol, activation energy 380 kJ/mol